Computed barriers and reaction energies (gas phase, no zero-point energy; reactants and products apart; closed-shell steps only; from a machine-learned potential)

CN1C[CH:2]([CH3:3])[N:4](C)C1=[CH2:1] → CN(C[CH:2]=[CH2:3])/C([CH3:1])=[N:4]/C (rearrangement): broken C2-N4, C3-H5; formed C1-H5; energy change +53 ± 3 kJ/mol; activation energy 287 ± 3 kJ/mol

CC1C[N:2](C)C(=[CH2:1])N1C → CC1C[NH+:2](C)C(=[CH-:1])N1C ([1,3] hydrogen shift): broken C1-H3; formed N2-H3; energy change +289 ± 3 kJ/mol; activation energy 342 ± 3 kJ/mol

C=C1N(C)C[CH:1](C)[N:2]1[CH3:3] → C=C(N(C)C[CH2:1]C)[N:2]=[CH2:3] (rearrangement): broken C1-N2, C3-H4; formed C1-H4; energy change +76 ± 3 kJ/mol; activation energy 388 ± 9 kJ/mol

C=[C:1]1N(C)CC(C)[N:2]1[CH3:3] → C=[CH:1]N(C)CC(C)[N:2]=[CH2:3] (rearrangement): broken C1-N2, C3-H4; formed C1-H4; energy change +77 ± 3 kJ/mol; activation energy 422 ± 9 kJ/mol

CP(N)[CH2:2]C=[CH2:1].[C-]#[N+]C(=P)[C:4]#[CH:3] → [C-]#[N+]C(=P)[C:4]([CH2:1]/C=[CH:2]/P(C)N)=[CH2:3] (addition): broken C2-H5; formed C1-C4, H5-C3; energy change -185 ± 4 kJ/mol; activation energy 125 ± 4 kJ/mol

CP(N)[CH2:2]C=[CH2:1].[C-]#[N+]C(=P)[C:4]#[CH:3] → [C-]#[N+]C(=P)[C:4]([CH2:1]/C=[CH:2]\P(C)N)=[CH2:3] (addition): broken C2-H5; formed C1-C4, H5-C3; energy change -176 ± 4 kJ/mol; activation energy 134 ± 4 kJ/mol

F[C:1]1(F)[C@H:2]2[S:3][C@@H:4]12 → F[C:1](F)=[CH:4][CH:2]=[S:3] (rearrangement): broken C1-C2, S3-C4; energy change -119 ± 2 kJ/mol; activation energy 162 ± 9 kJ/mol

F[C:2]1([F:1])[C@H]2[C@@H:3]1[S:4]2 → F[C@:2]12[C@H]([C@@H:3]1[F:1])[S:4]2 (rearrangement): broken F1-C2, C3-S4; formed F1-C3, C2-S4; energy change +50 ± 2 kJ/mol; activation energy 318 ± 2 kJ/mol

C/[CH:1]=C(\O)[O:2][C:3](C)(C)[NH2:4] → C[C:3](C)=[NH:4].C[CH2:1]C(O)=[O:2] (fragmentation): broken O2-C3, N4-H5; formed C1-H5; energy change -55 ± 3 kJ/mol; activation energy 87 ± 3 kJ/mol

C/[CH:1]=C(\O)[O:2][C:3](C)(N)[CH3:4] → C[C:3](N)=[CH2:4].C[CH2:1]C(O)=[O:2] (fragmentation): broken O2-C3, C4-H5; formed C1-H5; energy change -39 ± 3 kJ/mol; activation energy 119 ± 3 kJ/mol

C/C=C(\O)[O:1][C:2](C)(C)[NH2:3] → CC=C(O)[OH:1].C[C:2](C)=[NH:3] (fragmentation): broken O1-C2, N3-H4; formed O1-H4; energy change +57 ± 3 kJ/mol; activation energy 145 ± 3 kJ/mol

C/C=[C:1](\[OH:2])[O:3]C(C)(C)N → CC(C)(N)[OH:3].CC=[C:1]=[O:2] (fragmentation): broken C1-O3, O2-H4; formed O3-H4; energy change +58 ± 3 kJ/mol; activation energy 173 ± 3 kJ/mol

CC(C)(N)O/C(=C/[CH3:1])[OH:2] → CC(C)(N)OC(C=[CH2:1])=[O:2].[H:3][H:4] (loss of hydrogen): broken C1-H3, O2-H4; formed H3-H4; energy change +40 ± 3 kJ/mol; activation energy 228 ± 3 kJ/mol

C/C=C(\O)O[C:1](C)([CH3:2])[NH2:3] → C/C=C(\O)O[C:1](C)=[CH2:2].[NH3:3] (loss of ammonia): broken C1-N3, C2-H4; formed N3-H4; energy change +88 ± 3 kJ/mol; activation energy 326 ± 3 kJ/mol

C[C@@H:3]([C@@H:2](O)C(O)=[CH2:1])[NH2:4] → C[CH:3]=[NH:4].O/C([CH3:1])=[CH:2]\O (fragmentation): broken C2-C3, N4-H5; formed C1-H5; energy change +78 ± 2 kJ/mol; activation energy 206 ± 2 kJ/mol

C[C@@H:3]([C@@H:2](O)C(O)=[CH2:1])[NH2:4] → C[CH:3]=[NH:4].O/C([CH3:1])=[CH:2]/O (fragmentation): broken C2-C3, N4-H5; formed C1-H5; energy change +98 ± 2 kJ/mol; activation energy 239 ± 2 kJ/mol

C[C@H](N)[C@@H](O)C(=[CH2:1])[OH:2] → C[C@H](N)[C@@H](O)C([CH3:1])=[O:2] ([1,3] hydrogen shift): broken O2-H3; formed C1-H3; energy change -53 ± 2 kJ/mol; activation energy 251 ± 2 kJ/mol

C[C@@H]([C@@H](O)[C:2](O)=[CH2:1])[NH2:3] → C[C@H]1[C@@H](O)[C@@:2](O)([CH3:1])[NH:3]1 (rearrangement): broken N3-H4; formed C1-H4, C2-N3; energy change +18 ± 2 kJ/mol; activation energy 302 ± 3 kJ/mol

C=C(O)[C@H:1]([OH:2])[C@H:3](C)N → C=C(O)/[CH:1]=[C:3](\C)N.[OH2:2] (loss of water): broken C1-O2, C3-H4; formed O2-H4; energy change +30 ± 2 kJ/mol; activation energy 334 ± 2 kJ/mol

CC1=CNC=[C:1]=C1[SH:2] → Cc1c[nH]c[cH:1]c1=[S:2] ([1,3] hydrogen shift): broken S2-H3; formed C1-H3; energy change -201 ± 2 kJ/mol; activation energy 44 ± 2 kJ/mol

CC1=C[NH:1][CH:2]=C=C1S → C/C(C=[NH:1])=C(\S)C#[CH:2] (ring opening): broken N1-C2; energy change +28 ± 2 kJ/mol; activation energy 126 ± 2 kJ/mol

CC([SiH3])/C(O)=[N:1]/N(C)[SH:2] → CC([SiH3])/C(O)=[NH+:1]/N(C)[S-:2] ([1,3] hydrogen shift): broken S2-H3; formed N1-H3; energy change +87 ± 3 kJ/mol; activation energy 132 ± 3 kJ/mol

CC([SiH3])/C(=N/[N:2](C)[SH:3])[OH:1] → CC([SiH3])C(/N=[N:2]/C)=[O:1].[SH2:3] (loss of hydrogen sulfide): broken O1-H4, N2-S3; formed S3-H4; energy change +36 ± 3 kJ/mol; activation energy 134 ± 3 kJ/mol

CC([SiH3])/C(O)=N/[N:1]([CH3:2])[SH:3] → CC([SiH3])/C(O)=N/[N:1]=[CH2:2].[SH2:3] (loss of hydrogen sulfide): broken N1-S3, C2-H4; formed S3-H4; energy change +4 ± 3 kJ/mol; activation energy 208 ± 9 kJ/mol

CN(S)/[N:2]=C(\O)[CH:1](C)[SiH3] → CN(S)[NH:2]/C(O)=[C:1](/C)[SiH3] ([1,3] hydrogen shift): broken C1-H3; formed N2-H3; energy change +55 ± 3 kJ/mol; activation energy 258 ± 3 kJ/mol

CC1=C[CH:1](C)[N:2]1OCS → CC(/C=[CH:1]\C)=[N:2]\OCS (ring opening): broken C1-N2; energy change -83 ± 3 kJ/mol; activation energy 91 ± 3 kJ/mol

CC1=[CH:1]C(C)[N:2]1[O:3][CH2:4]S → CC1=[N:2]C(C)[CH2:1]1.S[CH:4]=[O:3] (fragmentation): broken N2-O3, C4-H5; formed C1-H5; energy change -153 ± 3 kJ/mol; activation energy 129 ± 3 kJ/mol

CC1=[CH:1]C(C)N1[O:2][CH2:3][SH:4] → CC1=[N+]([O-:2])C(C)[CH2:1]1.[CH2:3]=[S:4] (fragmentation): broken O2-C3, S4-H5; formed C1-H5; energy change +38 ± 3 kJ/mol; activation energy 164 ± 3 kJ/mol

CC1=CC(C)N1[O:1][CH2:2][SH:3] → CC1=CC(C)N1[OH:1].[CH2:2]=[S:3] (fragmentation): broken O1-C2, S3-H4; formed O1-H4; energy change +88 ± 3 kJ/mol; activation energy 188 ± 3 kJ/mol

CC1=[CH:1]C(C)[N:2]1[O:3]CS → CC1=[N:2][C@@H](C)[C@H:1]1[O:3]CS ([1,3] shift of a group): broken N2-O3; formed C1-O3; energy change -151 ± 3 kJ/mol; activation energy 204 ± 9 kJ/mol